Calculated reaction path (gas phase, electronic energies; ±2 kJ/mol)

CC1(C(=O)Br)CS1 → C=[S+]/C(C)=C(\[O-])Br (ring opening)

12
reactant, positions in Å
C -0.717 -0.220 -1.152
C -0.044 0.013 0.175
C 1.206 -0.764 0.477
O 2.203 -0.341 0.953
Br 1.064 -2.663 0.032
C -0.079 1.358 0.796
S -1.089 0.120 1.656
H -1.074 -1.242 -1.238
H -1.562 0.458 -1.242
H -0.016 -0.026 -1.965
H 0.798 1.686 1.335
H -0.634 2.120 0.268

12
transition state, 207 kJ/mol above the reactant
C -1.058 -0.595 -1.057
C -0.190 -0.264 0.116
C 1.200 -0.675 0.266
O 2.078 -0.260 0.950
Br 1.550 -2.330 -0.776
C 0.163 1.802 1.149
S -0.876 0.513 1.494
H -1.757 -1.396 -0.806
H -1.645 0.281 -1.328
H -0.473 -0.908 -1.916
H 0.909 2.136 1.856
H 0.157 2.195 0.145

12
product, 114 kJ/mol relative to the reactant
C -1.311 -0.934 -0.850
C -0.190 -0.184 -0.185
C 1.196 -0.491 -0.316
O 2.137 0.064 0.182
Br 1.539 -2.044 -1.492
C 0.500 1.928 1.513
S -0.683 1.095 0.767
H -1.328 -1.976 -0.535
H -2.268 -0.484 -0.586
H -1.211 -0.912 -1.934
H 0.130 2.744 2.114
H 1.546 1.693 1.418

Bond lengths, start to saddle to product (Å; atoms in order): C2–C6 1.48, 2.34, 2.80